Loss of hydrogen chloride, calculated (gas phase, no zero-point energy; products apart; closed-shell steps only; machine-learned potential)

reaction energy in kcal/mol
C=CC#CC(F)(Cl)C(C)=O>>C=C=C=C=C(F)C(C)=O.Cl  29.4 ± 0.7
CCC1=CCC1(C)Cl>>CCC1=CC=C1C.Cl  54.0 ± 0.6
C[C@@H](O)[C@](C)(Cl)Br>>CC(C)(Br)C=O.Cl  7.4 ± 0.5
C=C(C)C1(Cl)CC=C1O>>C=C(C)C1=C(O)C=C1.Cl  48.1 ± 0.6
CC[C@@](C)(Cl)[C@@H](O)ON>>C/C=C(/C)C(O)ON.Cl  20.1 ± 0.6
CC(=C(Cl)Cl)C(C)Cl>>C=CC(C)=C(Cl)Cl.Cl  16.6 ± 0.6
CC1=CCC1(S)Cl>>CC1=CCC1=S.Cl  10.0 ± 0.5
C[C@@]1(F)PCC=C[C@@H]1Cl>>CC1(F)C=C=CCP1.Cl  49.8 ± 0.6
CCC(Br)C(=O)Cl>>CCC(Br)=C=O.Cl  31.6 ± 0.5
CN(C(=O)Cl)C(=O)CCN>>CN(C=O)C(=O)CC=N.Cl  15.3 ± 0.7
C=N[C@@]1(ON)C[C@@]1(Cl)CC>>C=NC1(ON)C=C1CC.Cl  37.5 ± 0.7
CC(C)(CP)CCl>>CC1(C)CPC1.Cl  12.3 ± 0.5
C=C1CCC(C)=CC1(N)Cl>>C=C1CC=C(C)C=C1N.Cl  12.0 ± 0.7
N/N=C/CCl>>C=CN=N.Cl  20.6 ± 0.4
CC[C@@H](Cl)[C@](C)(N)F>>C/C=C/C(C)(N)F.Cl  22.5 ± 0.6
C/N=C\C1(Cl)CC=C(C)C1>>C=N/C=C1/CC=C(C)C1.Cl  11.8 ± 0.7
CC1=C(/C=C(/C)F)C1Cl>>CC(F)=C=C1C=C1C.Cl  44.7 ± 0.6
OC(CF)C(S)=C=CCl>>C#C/C(S)=C(/O)CF.Cl  10.3 ± 0.6
FC/C(Cl)=C/Cl>>Cl.FC=C=CCl  33.5 ± 0.4